Computed reactions and barriers (electronic energies, gas phase; closed-shell steps only; from a machine-learned potential, ±0.02 eV)

C[N:1]1CCC=C1[NH:2]O>>C[NH+:1]1CCC=C1[N-:2]O
broken N2–H3; formed N1–H3
Ea = 2.30 eV, ΔE 1.29 eV

CN1CC[CH:1]=C1[NH:2]O>>CN1CC[CH2:1]/C1=[N:2]/O
broken N2–H3; formed C1–H3
Ea = 2.53 eV, ΔE -0.77 eV